Computed reactions, easiest found (gas phase, electronic energies; reactants and products apart)

reactant: CCC(O)(N=O)C(C)(C)O
product: CC(C)=O.CC/C(O)=N\O
reaction energy: -26 ± 3 kJ/mol
barrier: 118 ± 3 kJ/mol

reactant: CCC(O)(N=O)C(C)(C)O
product: CCC([O-])([NH+]=O)C(C)(C)O
reaction energy: 137 ± 3 kJ/mol
barrier: 176 ± 3 kJ/mol

reactant: CCC(O)(N=O)C(C)(C)O
product: CCC(=O)C(C)(C)O.N=O
reaction energy: 77 ± 9 kJ/mol
barrier: 178 ± 3 kJ/mol

reactant: CCC(O)(N=O)C(C)(C)O
product: C=C(C)O.CC/C(O)=N\O
reaction energy: 21 ± 3 kJ/mol
barrier: 193 ± 3 kJ/mol

reactant: CCC(O)(N=O)C(C)(C)O
product: C=C(C)C(O)(CC)N=O.O
reaction energy: 74 ± 3 kJ/mol
barrier: 308 ± 3 kJ/mol


reactant: O=C=C=C(Cl)O[C@]12CP[C@H]1C2
product: C1C2=[PH]3CC123.O=C=CC(=O)Cl
reaction energy: 164 ± 3 kJ/mol
barrier: 216 ± 3 kJ/mol

reactant: O=C=C=C(Cl)O[C@]12CP[C@H]1C2
product: C=C(CC=P)OC(Cl)=C=C=O
reaction energy: -5 ± 3 kJ/mol
barrier: 238 ± 9 kJ/mol

reactant: O=C=C=C(Cl)O[C@]12CP[C@H]1C2
product: CC1(OC(Cl)=C=C=O)C=PC1
reaction energy: -47 ± 3 kJ/mol
barrier: 272 ± 3 kJ/mol


reactant: NCC1=C(Cl)N1.NCC1=CN1N
product: NCC1=N[C@]1(Cl)[C@]1(CN)CN1N
reaction energy: -418 ± 4 kJ/mol
barrier: -4 ± 4 kJ/mol


reactant: C=C=CN(C)S.CC#CCSC
product: C/C=C(/CC#CN(C)S)CSC
reaction energy: -134 ± 4 kJ/mol
barrier: 168 ± 4 kJ/mol

reactant: C=C=CN(C)S.CC#CCSC
product: C#CC(/C(=C/C)CSC)N(C)S
reaction energy: -141 ± 4 kJ/mol
barrier: 177 ± 4 kJ/mol


reactant: C#C[C@](N)(S)[Si@@](C)(N)O
product: C#C[C@]([NH3+])([S-])[Si@@](C)(N)O
reaction energy: 63 ± 3 kJ/mol
barrier: 117 ± 3 kJ/mol

reactant: C#C[C@](N)(S)[Si@@](C)(N)O
product: C#CC(=N)[Si](C)(N)O.S
reaction energy: 66 ± 3 kJ/mol
barrier: 135 ± 3 kJ/mol

reactant: C#C[C@](N)(S)[Si@@](C)(N)O
product: C.C#CC(N)(S)[Si](N)=O
reaction energy: 155 ± 3 kJ/mol
barrier: 263 ± 3 kJ/mol

reactant: C#C[C@](N)(S)[Si@@](C)(N)O
product: C#CC(N)[SH+][Si](C)(N)[O-]
reaction energy: 95 ± 3 kJ/mol
barrier: 281 ± 3 kJ/mol


reactant: CC1=CO[C@H](N)[C@@]1(C)N(C)P
product: C/C(=C/O)C(C)(C=N)N(C)P
reaction energy: 42 ± 3 kJ/mol
barrier: 191 ± 3 kJ/mol


reactant: O=CC1(C(=O)F)CON1S
product: O=C(F)/C(=C/O)CON=S
reaction energy: -70 ± 3 kJ/mol
barrier: 111 ± 3 kJ/mol

reactant: O=CC1(C(=O)F)CON1S
product: C=O.O=C/C(=N\S)C(=O)F
reaction energy: -126 ± 3 kJ/mol
barrier: 111 ± 9 kJ/mol

reactant: O=CC1(C(=O)F)CON1S
product: C=C(C=O)C(=O)F.O=NS
reaction energy: -18 ± 3 kJ/mol
barrier: 111 ± 9 kJ/mol

reactant: O=CC1(C(=O)F)CON1S
product: O=CC(CO)(N=S)C(=O)F
reaction energy: -131 ± 9 kJ/mol
barrier: 147 ± 3 kJ/mol

reactant: O=CC1(C(=O)F)CON1S
product: C=O.O=C(F)C1=[N+]([S-])OC1
reaction energy: 86 ± 3 kJ/mol
barrier: 213 ± 9 kJ/mol


reactant: CC(C)N/C(C#CN)=C/F
product: CC(C)/N=C(\C#CN)CF
reaction energy: -35 ± 3 kJ/mol
barrier: 226 ± 3 kJ/mol

reactant: CC(C)N/C(C#CN)=C/F
product: C=CC.N=C(C#CN)CF
reaction energy: 63 ± 3 kJ/mol
barrier: 230 ± 3 kJ/mol

reactant: CC(C)N/C(C#CN)=C/F
product: CC(C)NC(=C=C=N)CF
reaction energy: -44 ± 3 kJ/mol
barrier: 248 ± 3 kJ/mol

reactant: CC(C)N/C(C#CN)=C/F
product: CC(C)N/C(C=C=N)=C/F
reaction energy: -59 ± 3 kJ/mol
barrier: 302 ± 3 kJ/mol